[R]CC=O with methanol: calculated barriers against R (gas phase, no zero-point energy; reactants and products apart; closed-shell steps only; lowest routes found)

R = mercapto: CO.O=CCS → COC=O.CS

R,barrier / kcal/mol,reaction energy / kcal/mol
vinyl,65.1 ± 0.3,-15.1 ± 0.3
mercapto,65.8 ± 0.4,-14.1 ± 0.4
difluoromethyl,66.5 ± 0.6,-17.3 ± 0.6
H,70.0 ± 0.2,-16.0 ± 0.2
fluoro,70.0 ± 0.4,-15.2 ± 0.4